Easiest reactions found, calculated (gas phase, electronic energies; reactants and products apart)

NC(N)(O)C1(N)CN=N1
* C=C(N)C(N)(N)O.N#N, ΔE -233 ± 3 kJ/mol, barrier 144 ± 9 kJ/mol
* C=N/N=C(/N)C(N)(N)O, ΔE -72 ± 3 kJ/mol, barrier 148 ± 3 kJ/mol
* C=N/N=C(\N)C(N)(N)O, ΔE -83 ± 3 kJ/mol, barrier 176 ± 3 kJ/mol
* N=C(N)C1(N)CN=N1.O, ΔE +49 ± 3 kJ/mol, barrier 188 ± 3 kJ/mol
* N=C(N)O.NC1=NNC1, ΔE +32 ± 3 kJ/mol, barrier 191 ± 3 kJ/mol
* N.N=C(O)C1(N)CN=N1, ΔE +58 ± 3 kJ/mol, barrier 237 ± 3 kJ/mol
* N=NCC(=N)C(N)(N)O, ΔE +1 ± 3 kJ/mol, barrier 280 ± 3 kJ/mol

CC(=O)O.O=C(F)CC(F)(F)F
* CC(=O)OC(O)(F)CC(F)(F)F, ΔE -17 ± 4 kJ/mol, barrier 49 ± 4 kJ/mol
* CC(O)(F)OC(=O)CC(F)(F)F, ΔE -21 ± 4 kJ/mol, barrier 160 ± 4 kJ/mol
* CC(O)(O)O/C(F)=C/C(F)(F)F, ΔE +116 ± 4 kJ/mol, barrier 177 ± 4 kJ/mol
* C=C(O)OC(O)(F)CC(F)(F)F, ΔE +94 ± 4 kJ/mol, barrier 178 ± 4 kJ/mol
* CC(=O)OC(=O)CC(F)(F)F.F, ΔE +22 ± 4 kJ/mol, barrier 188 ± 4 kJ/mol
* F.O=C(O)CC(=O)CC(F)(F)F, ΔE +20 ± 4 kJ/mol, barrier 294 ± 4 kJ/mol

CC(=O)F.Nc1ccccc1
* CC(=O)Nc1ccccc1.F, ΔE -27 ± 3 kJ/mol, barrier 107 ± 3 kJ/mol
* C[C@@]1(F)O[C@H]2C=C[C@]1(N)C=C2, ΔE +149 ± 3 kJ/mol, barrier 226 ± 3 kJ/mol
* C=C(F)OC1C=CC=C(N)C1, ΔE +175 ± 3 kJ/mol, barrier 257 ± 3 kJ/mol
* NC1=CC(CC(=O)F)C=CC1, ΔE +47 ± 3 kJ/mol, barrier 289 ± 3 kJ/mol
* C[C@@H](F)O[C@H]1C=CC=CC1=N, ΔE +145 ± 3 kJ/mol, barrier 292 ± 3 kJ/mol